Isomers by computed energy, kcal/mol (electronic energies, gas phase; best shapes found)

| isomer | energy |
|---|---|
| CC1=CCCP1N=O | 0.0 |
| CC1C=CCP1N=O | 1.5 ± 2.1 |
| CC1(N=O)C=CCP1 | 7.3 ± 2.1 |
| CC12C=CCP1[NH+]2[O-] | 19.1 ± 2.1 |

| isomer | energy |
|---|---|
| CSC1CNC(=S)N1O | 0.0 |
| CSC1CN=C(S)N1O | 13.8 ± 0.6 |
| CS/C=C/N/C(S)=N/O | 19.6 ± 0.6 |
| CSC1CN=C([S-])[NH+]1O | 21.9 ± 0.6 |
| CSC1CNC(=S)[NH+]1[O-] | 28.9 ± 0.6 |
| CS[C@@H]1C[NH2+][C@]2([S-])ON12 | 45.7 ± 0.6 |
| C/[S+]=C/CN/C([S-])=N\O | 65.7 ± 2.1 |